Computed reactant, transition state and product (gas phase, no zero-point energy; ±0.6 kcal/mol)

O=NC1=CCC1=S → C=CC(=C=S)N=O (ring opening)

Start (Å)
O 0.52 2.68 -0.85
N -0.48 2.08 -0.50
C -0.23 0.73 -0.16
C -1.10 -0.22 0.26
C -0.03 -1.29 0.38
C 0.94 -0.19 -0.10
S 2.52 -0.13 -0.39
H -2.16 -0.21 0.44
H 0.17 -1.66 1.39
H -0.12 -2.13 -0.31

Saddle point (Å), 25.5 kcal/mol above the start
O 0.37 2.50 -1.38
N -0.51 1.95 -0.72
C -0.17 0.69 -0.23
C -0.98 -0.23 0.44
C -0.25 -1.44 0.39
C 1.07 0.05 -0.10
S 2.63 0.12 0.07
H -1.84 -0.00 1.05
H -0.26 -2.14 1.22
H -0.02 -1.86 -0.58

Product (Å), -12.4 kcal/mol from the start
O 0.80 2.51 -0.92
N -0.07 1.74 -0.47
C 0.18 0.45 -0.17
C -0.90 -0.37 0.35
C -0.76 -1.66 0.68
C 1.51 0.09 -0.42
S 2.52 1.13 -0.98
H -1.86 0.13 0.45
H -1.59 -2.22 1.07
H 0.20 -2.15 0.58

Changing bonds at start, saddle and product (Å; atoms numbered as listed): C5-C6 1.55, 2.05, 3.07


C#CC(C)(C)/C(C)=C/C → C=CC1(C)C(=C)C1(C)C

Start (Å)
C -2.46 -1.56 -1.27
C -1.61 -0.74 -1.06
C -0.56 0.27 -0.81
C -1.25 1.62 -0.52
C 0.27 0.42 -2.09
C 0.26 -0.15 0.40
C -0.51 -0.28 1.69
C 1.57 -0.39 0.33
C 2.44 -0.78 1.49
H -3.21 -2.29 -1.46
H -1.91 1.56 0.34
H -0.49 2.38 -0.33
H -1.84 1.93 -1.38
H -0.39 0.71 -2.91
H 1.03 1.19 -1.96
H 0.75 -0.52 -2.36
H -0.00 -0.93 2.40
H -0.64 0.69 2.17
H -1.50 -0.69 1.51
H 2.07 -0.30 -0.62
H 2.44 -1.87 1.63
H 3.48 -0.49 1.30
H 2.13 -0.33 2.42

Saddle point (Å), 52.9 kcal/mol above the start
C -0.85 -1.96 -0.44
C -0.91 -0.73 -0.74
C -0.37 0.66 -0.74
C -1.44 1.72 -0.47
C 0.36 0.99 -2.03
C 0.48 0.28 0.44
C -0.12 0.44 1.82
C 1.50 -0.63 0.24
C 1.51 -1.84 0.97
H -1.44 -2.82 -0.68
H -2.05 1.46 0.39
H -0.96 2.68 -0.28
H -2.09 1.81 -1.33
H -0.36 1.06 -2.85
H 0.86 1.96 -1.93
H 1.09 0.24 -2.30
H 0.59 0.14 2.58
H -0.39 1.47 2.00
H -1.02 -0.17 1.95
H 1.94 -0.68 -0.75
H 0.28 -2.24 0.31
H 2.27 -2.58 0.75
H 1.17 -1.85 2.00

Product (Å), 3.4 kcal/mol from the start
C -1.40 -2.08 -0.74
C -0.77 -0.95 -0.44
C -0.50 0.45 -0.74
C -1.55 1.49 -0.42
C 0.30 0.80 -1.98
C 0.21 -0.29 0.44
C -0.19 0.04 1.86
C 1.64 -0.64 0.26
C 2.58 -0.57 1.20
H -2.10 -2.13 -1.56
H -2.18 1.21 0.42
H -1.08 2.45 -0.19
H -2.20 1.64 -1.28
H -0.39 1.02 -2.80
H 0.90 1.70 -1.80
H 0.95 0.00 -2.30
H 0.09 -0.77 2.52
H 0.30 0.95 2.21
H -1.27 0.17 1.95
H 1.92 -1.01 -0.72
H -1.23 -2.98 -0.16
H 3.60 -0.85 0.98
H 2.37 -0.23 2.20

Bond lengths, start to saddle to product (Å; atoms in order): C9-H21 1.09, 1.45, 4.71; C1-H21 5.70, 1.38, 1.08; C2-C6 2.44, 2.09, 1.48


CC(=O)[SH+]CB(O)O → C/C(O)=[S+]\CB(O)O ([1,3] hydrogen shift)

Start (Å)
C 1.02 0.93 0.56
S 1.46 0.05 -0.96
B -0.50 1.40 0.65
O -0.79 2.19 1.69
O -1.33 0.92 -0.31
H 1.70 1.78 0.61
H 1.30 0.27 1.37
H 0.84 0.82 -1.86
H -1.69 2.50 1.81
H -2.25 1.20 -0.28
C -0.04 -2.22 0.03
C 0.12 -1.40 -1.20
O -0.32 -1.47 -2.28
H -0.45 -1.61 0.83
H -0.71 -3.05 -0.19
H 0.94 -2.60 0.33

Saddle point (Å), 29.6 kcal/mol above the start
C 1.02 1.07 0.65
S 1.54 0.07 -0.77
B -0.52 1.47 0.73
O -0.80 2.47 1.58
O -1.38 0.73 -0.03
H 1.65 1.96 0.58
H 1.35 0.53 1.53
H 0.58 0.15 -2.07
H -1.71 2.73 1.70
H -2.31 0.97 0.01
C -0.01 -2.36 -0.15
C 0.30 -1.22 -1.03
O -0.16 -0.98 -2.15
H -0.35 -1.98 0.82
H -0.78 -2.97 -0.60
H 0.90 -2.93 0.02

Product (Å), -11.2 kcal/mol from the start
C 0.98 0.89 0.69
S 1.26 0.42 -1.02
B -0.50 1.40 1.02
O -0.59 2.13 2.14
O -1.48 1.02 0.16
H 1.69 1.70 0.84
H 1.31 0.07 1.34
H 0.91 -1.00 -3.12
H -1.46 2.44 2.41
H -2.36 1.35 0.35
C -0.21 -1.86 -0.25
C 0.46 -1.03 -1.26
O 0.45 -1.54 -2.45
H -0.36 -1.35 0.69
H -1.17 -2.19 -0.65
H 0.40 -2.75 -0.09

Bond lengths, start to saddle to product (Å; atoms in order): S2-H8 1.34, 1.62, 2.55; H8-O13 2.60, 1.35, 0.97